Calculated barriers for different R in [R]C1COC1=O (retro-[2+2] cycloaddition) (gas phase, no zero-point energy; products apart; closed-shell steps only; lowest routes found; from a machine-learned potential)

R = isopropyl: CC(C)C1COC1=O → C=O.CC(C)C=C=O

| R | barrier (kJ/mol) | reaction energy (kJ/mol) |
|---|---|---|
| trifluoromethoxy | 241 ± 3 | 194 ± 3 |
| 2-hydroxyethyl | 252 ± 1 | 154 ± 1 |
| dimethylphosphino | 257 ± 2 | 133 ± 2 |
| cyanomethyl | 248 ± 2 | 157 ± 2 |
| methylthio | 238 ± 2 | 145 ± 2 |
| isopropyl | 249 ± 1 | 156 ± 1 |
| phenoxy | 242 ± 2 | 185 ± 2 |
| trimethylsilyl | 236 ± 3 | 118 ± 3 |
| carboxymethyl | 253 ± 2 | 156 ± 2 |
| 2-thienyl | 227 ± 3 | 145 ± 3 |
| amino | 269 ± 2 | 170 ± 2 |
| dihydroxyboryl | 233 ± 2 | 114 ± 2 |
| propargyl | 250 ± 1 | 158 ± 1 |
| 4-pyridyl | 225 ± 3 | 133 ± 3 |
| methoxy | 242 ± 1 | 191 ± 1 |
| 4-cyanophenyl | 250 ± 4 | 133 ± 4 |
| cyclopropyl | 249 ± 1 | 154 ± 1 |
| aminomethyl | 253 ± 2 | 158 ± 2 |
| 2-oxopropyl | 252 ± 2 | 155 ± 2 |
| 4-aminophenyl | 228 ± 4 | 144 ± 4 |
| H | 245 ± 1 | 143 ± 1 |
| propynyl | 229 ± 1 | 139 ± 2 |
| 4-(trifluoromethyl)phenyl | 225 ± 4 | 135 ± 4 |
| fluoro | 245 ± 2 | 196 ± 2 |
| chloromethyl | 251 ± 2 | 152 ± 2 |
| phenyl | 228 ± 2 | 139 ± 2 |
| methylsulfinyl | 252 ± 2 | 145 ± 2 |
| acetoxy | 246 ± 2 | 175 ± 2 |
| silyl | 234 ± 2 | 111 ± 2 |
| chloro | 238 ± 2 | 168 ± 2 |
| formyl | 226 ± 1 | 116 ± 1 |
| oxiranyl | 247 ± 1 | 153 ± 1 |
| difluoromethyl | 249 ± 2 | 148 ± 2 |
| 4-chlorophenyl | 254 ± 4 | 138 ± 4 |
| benzyl | 249 ± 2 | 158 ± 2 |
| tert-butyl | 248 ± 2 | 156 ± 2 |
| methoxycarbonyl | 234 ± 2 | 123 ± 2 |
| isopropenyl | 231 ± 1 | 136 ± 1 |
| acetyl | 234 ± 1 | 125 ± 1 |
| cyano | 224 ± 2 | 130 ± 2 |
| mercapto | 235 ± 2 | 142 ± 2 |
| methyl | 247 ± 1 | 155 ± 1 |
| allyl | 274 ± 1 | 156 ± 1 |
| ethyl | 247 ± 1 | 155 ± 1 |
| fluoromethyl | 247 ± 2 | 147 ± 2 |
| bromo | 237 ± 2 | 163 ± 2 |
| ethynyl | 228 ± 1 | 136 ± 1 |
| hydroxymethyl | 254 ± 1 | 154 ± 1 |
| methylsulfonyl | 255 ± 3 | 139 ± 3 |
| methoxymethyl | 251 ± 1 | 152 ± 1 |
| vinyl | 228 ± 1 | 135 ± 1 |
| nitro | 231 ± 2 | 140 ± 2 |
| trifluoromethyl | 247 ± 3 | 145 ± 3 |
| carboxy | 232 ± 1 | 120 ± 1 |
| dimethylamino | 234 ± 2 | 174 ± 2 |
| hydroxy | 244 ± 1 | 196 ± 1 |
| cyclobutyl | 247 ± 2 | 154 ± 2 |